Computed reactions and barriers (gas phase, no zero-point energy; reactants and products apart; closed-shell steps only)

N=C[C:1](N)([OH:2])[Cl:3]>>N=C[C:1](N)=[O:2].[ClH:3]
broken C1–Cl3, O2–H4; formed Cl3–H4
barrier 15.1 ± 0.4 kcal/mol, energy change -4.7 ± 0.4 kcal/mol

N=C[C:1](O)([NH2:2])[Cl:3]>>N=C[C:1](O)=[NH:2].[ClH:3]
broken C1–Cl3, N2–H4; formed Cl3–H4
barrier 23.3 ± 0.4 kcal/mol, energy change 5.6 ± 0.4 kcal/mol

N=C[C:1](Cl)([NH2:2])[OH:3]>>N=C[C:1](Cl)=[O:3].[NH3:2]
broken C1–N2, O3–H4; formed N2–H4
barrier 40.2 ± 0.4 kcal/mol, energy change 9.9 ± 0.4 kcal/mol

N=C[C:1](Cl)([NH2:2])[OH:3]>>N=C[C:1](Cl)=[NH:2].[OH2:3]
broken C1–O3, N2–H4; formed O3–H4
barrier 66.2 ± 0.4 kcal/mol, energy change 13.9 ± 0.4 kcal/mol

C/C([OH:1])=[N:2]\C#N>>CC(=[O:1])[NH:2]C#N
broken O1–H3; formed N2–H3
barrier 36.4 ± 0.4 kcal/mol, energy change -4.5 ± 0.4 kcal/mol

O/C(=N/C#[N:2])[CH3:1]>>OC(N=C=[NH:2])=[CH2:1]
broken C1–H3; formed N2–H3
barrier 63.6 ± 0.4 kcal/mol, energy change 21.2 ± 0.4 kcal/mol

N#C/N=[C:2](\[CH3:1])[OH:3]>>N#CN=[C:2]=[O:3].[CH4:1]
broken C1–C2, O3–H4; formed C1–H4
barrier 86.7 ± 0.4 kcal/mol, energy change 14.0 ± 0.4 kcal/mol

N#C/N=[C:2](\[CH3:1])[OH:3]>>N#CN=[C:2]=[CH2:1].[OH2:3]
broken C1–H4, C2–O3; formed O3–H4
barrier 87.2 ± 0.4 kcal/mol, energy change 44.7 ± 0.4 kcal/mol

C/C(O)=C(/C(C)F)[N:1]1[CH2:2][NH:3]1>>C/C(O)=C(/C(C)F)[NH:1][CH:2]=[NH:3]
broken N1–N3, C2–H4; formed N1–H4
barrier 36.8 ± 0.7 kcal/mol, energy change -43.8 ± 0.7 kcal/mol

C/C(=C(\N1CN1)[CH:2](C)[F:3])[OH:1]>>CC(/C(N1CN1)=[CH:2]\C)=[O:1].[FH:3]
broken O1–H4, C2–F3; formed F3–H4
barrier 38.8 ± 0.7 kcal/mol, energy change 3.6 ± 0.7 kcal/mol

C/C(O)=C(/C(C)F)[N:1]1N[CH2:2]1>>C/C(O)=C(/C(C)F)[N-:1][NH+]=[CH2:2]
broken N1–C2
barrier 41.0 ± 2.1 kcal/mol, energy change 1.8 ± 0.7 kcal/mol

CC(F)/C(=C(\O)[CH3:1])[N:2]1C[NH:3]1>>CC(F)/C(C(O)=[CH2:1])=[N:2]\C[NH2:3]
broken C1–H4, N2–N3; formed N3–H4
barrier 47.0 ± 0.7 kcal/mol, energy change -33.0 ± 0.7 kcal/mol

CC(C)/C(=C/N=[O:1])[CH2:2]CO>>CC(C)C(/C=N\[OH:1])=[CH:2]/CO
broken C2–H3; formed O1–H3
barrier 26.0 ± 0.7 kcal/mol, energy change -9.7 ± 0.7 kcal/mol

CC(C)/C(=[CH:1]/N=O)[CH2:2][CH2:3][OH:4]>>CC(C)C([CH2:1]N=O)=[CH2:2].[CH2:3]=[O:4]
broken C2–C3, O4–H5; formed C1–H5
barrier 47.8 ± 0.7 kcal/mol, energy change 25.1 ± 0.7 kcal/mol

CC(C)/[C:1](CC[OH:3])=[CH:2]/N=O>>CC(C)[C:1]1([CH2:2]N=O)CC[O:3]1
broken O3–H4; formed C1–O3, C2–H4
barrier 59.7 ± 0.7 kcal/mol, energy change 10.7 ± 0.7 kcal/mol

CC(C)/C(CCO)=[CH:1]/N=[O:2]>>CC(C)C(CCO)=[C:1]=N[OH:2]
broken C1–H3; formed O2–H3
barrier 62.9 ± 0.7 kcal/mol, energy change 1.5 ± 0.7 kcal/mol

Cl[c:2]1nc(=[S:1])oo1.FC1N[C:3]1=[S:4]>>F[C@H]1N[C@:3]12[S:1]C1=N[C@@:2](Cl)(OO1)[S:4]2
formed S1–C3, C2–S4
barrier 29.2 ± 0.9 kcal/mol, energy change 16.4 ± 0.8 kcal/mol

FC1C(=S)[NH:3]1.S=c1oo[c:2](Cl)[n:1]1>>F[C@@H]1C(=S)[N:3]1[C@:2]1(Cl)OOC(=S)[NH:1]1
broken N3–H4; formed N1–H4, C2–N3
barrier 32.1 ± 0.8 kcal/mol, energy change -14.3 ± 0.8 kcal/mol

Cl[CH:4]1CC[N:3]1[N:2]=C=[O:1]>>C([OH:1])#[N:2].Cl[C:4]1=[N:3]CC1
broken N2–N3, C4–H5; formed O1–H5
barrier 53.5 ± 0.6 kcal/mol, energy change 10.4 ± 0.6 kcal/mol

ClC1C[CH2:4][N:3]1[N:2]=C=[O:1]>>C([OH:1])#[N:2].ClC1C[CH:4]=[N:3]1
broken N2–N3, C4–H5; formed O1–H5
barrier 54.1 ± 0.6 kcal/mol, energy change 14.5 ± 0.6 kcal/mol

O=C=N[N:1]1C[CH2:2][CH:3]1Cl>>O=C=N[NH:1]C/[CH:2]=[CH:3]/Cl
broken N1–C3, C2–H4; formed N1–H4
barrier 64.5 ± 2.1 kcal/mol, energy change 0.1 ± 0.6 kcal/mol

O=C=[N:1][N:2]1CC[CH:3]1Cl>>Cl[C:3]1=[N:2]CC1.O=C=[NH:1]
broken N1–N2, C3–H4; formed N1–H4
barrier 67.2 ± 2.1 kcal/mol, energy change -14.2 ± 0.6 kcal/mol